Calculated reactions (gas phase, electronic energies; relative to separate molecules; products apart, ions in contact; closed-shell steps only)

C=[C:1]=C(N)[CH:2](C)[CH2:3][NH2:4]>>C=[CH:1]/C(N)=[CH:2]/C.[CH2:3]=[NH:4]
broken C2-C3, N4-H5; formed C1-H5
barrier 40.2 ± 0.6 kcal/mol, reaction energy 7.1 ± 0.6 kcal/mol

C=[C:1]=[C:2](N)C(C)[CH2:3]N>>C=[CH:1][C@@:2]1(N)[C@@H](C)[C@H:3]1N
broken C3-H4; formed C1-H4, C2-C3
barrier 49.0 ± 0.6 kcal/mol, reaction energy -3.8 ± 0.6 kcal/mol

C=[C:1]=[C:2](N)C(CN)[CH3:3]>>C=[CH:1][C@@:2]1(N)[C@H](CN)[CH2:3]1
broken C3-H4; formed C1-H4, C2-C3
barrier 51.8 ± 0.6 kcal/mol, reaction energy -2.9 ± 0.6 kcal/mol

C=[C:1]=C(C(C)CN)[NH2:2]>>C=[CH:1]C(C(C)CN)=[NH:2]
broken N2-H3; formed C1-H3
barrier 56.0 ± 0.6 kcal/mol, reaction energy -15.7 ± 0.6 kcal/mol

CC(C[NH2:3])C(N)=[C:2]=[CH2:1]>>CC1C[NH:3][CH2:1][CH:2]=C1N
broken N3-H4; formed C1-N3, C2-H4
barrier 67.2 ± 0.6 kcal/mol, reaction energy -27.0 ± 0.6 kcal/mol

C=NC[O:1][C:2](N)(N[SiH3])[OH:3]>>C=NC[OH:1].N[C:2](N[SiH3])=[O:3]
broken O1-C2, O3-H4; formed O1-H4
barrier 28.0 ± 0.6 kcal/mol, reaction energy -8.9 ± 0.6 kcal/mol

C=NCO[C:1](N)([OH:2])[NH:3][SiH3]>>C=NCO[C:1](N)=[O:2].[SiH3][NH2:3]
broken C1-N3, O2-H4; formed N3-H4
barrier 34.0 ± 0.6 kcal/mol, reaction energy -10.0 ± 0.6 kcal/mol

C=NCO[C:1](N[SiH3])([NH2:2])[OH:3]>>C=NCO[C:1](N[SiH3])=[NH:2].[OH2:3]
broken C1-O3, N2-H4; formed O3-H4
barrier 40.8 ± 0.6 kcal/mol, reaction energy 4.8 ± 0.6 kcal/mol

C=NC[O:1][C:2](O)(N[SiH3])[NH2:3]>>C=NC[OH:1].O[C:2](N[SiH3])=[NH:3]
broken O1-C2, N3-H4; formed O1-H4
barrier 42.9 ± 0.6 kcal/mol, reaction energy 6.7 ± 0.7 kcal/mol

NC(O)(OC[N:2]=[CH2:1])[NH:3][SiH3]>>NC1(O)OC[NH:2][CH2:1][N:3]1[SiH3]
broken N3-H4; formed C1-N3, N2-H4
barrier 53.5 ± 0.6 kcal/mol, reaction energy -15.0 ± 0.6 kcal/mol

CC(C)[C@@:1]1(SF)[CH2:2][O:3][C@@H:4]1C>>CC(C)[C:1](SF)=[CH2:2].C[CH:4]=[O:3]
broken C1-C4, C2-O3
barrier 51.1 ± 0.7 kcal/mol, reaction energy 4.6 ± 0.7 kcal/mol

CC(C)[C@:1]1([S:2]F)[C@@H](C)O[CH2:3]1>>CC(C)[C-:1]1C(C)O[CH2:3][S+:2]1F
broken C1-C3; formed S2-C3
barrier 54.1 ± 0.7 kcal/mol, reaction energy 0.6 ± 0.7 kcal/mol

CC(C)[C@:1]1([S:2][F:3])[C@@H](C)O[CH2:4]1>>CC(C)[C:1](C(C)O[CH2:4][F:3])=[S:2]
broken C1-C4, S2-F3; formed F3-C4
barrier 56.4 ± 0.7 kcal/mol, reaction energy -21.1 ± 0.7 kcal/mol

CC(C)[C@@:1]1(SF)[CH2:2][O:3][C@@H:4]1C>>CC(C)/[C:1](SF)=[CH:4]/C.[CH2:2]=[O:3]
broken C1-C2, O3-C4
barrier 65.9 ± 0.7 kcal/mol, reaction energy 12.3 ± 0.7 kcal/mol

CC(C)[C@@]1(SF)C[O:1][C@@H:2]1[CH3:3]>>CC(C)C(C[OH:1])(SF)[CH:2]=[CH2:3]
broken O1-C2, C3-H4; formed O1-H4
barrier 65.9 ± 0.7 kcal/mol, reaction energy -3.7 ± 0.7 kcal/mol

C[C@H]1OC[C@@:2]1([CH:1](C)C)[S:3]F>>CC1OC[C:2]1=[C:1](C)C.F[SH:3]
broken C1-H4, C2-S3; formed S3-H4
barrier 72.3 ± 0.8 kcal/mol, reaction energy 27.3 ± 0.7 kcal/mol

CC[C:1](C)(/C(C)=C(/C)[PH2:3])[Cl:2]>>CC/[C:1](C)=C(\C)C(C)=[PH:3].[ClH:2]
broken C1-Cl2, P3-H4; formed Cl2-H4
barrier 30.7 ± 0.7 kcal/mol, reaction energy 11.4 ± 0.7 kcal/mol

C/C(P)=C(\C)[C:2](C)([CH2:1]C)[Cl:3]>>C/C(P)=C(C)/[C:2](C)=[CH:1]\C.[ClH:3]
broken C1-H4, C2-Cl3; formed Cl3-H4
barrier 43.7 ± 0.7 kcal/mol, reaction energy 11.0 ± 0.7 kcal/mol

CCC(C)(Cl)/[C:1](C)=[C:2](/C)[PH2:3]>>CC[C@@](C)(Cl)[C@:1]1(C)[C@H:2](C)[PH:3]1
broken P3-H4; formed C1-P3, C2-H4
barrier 49.5 ± 2.1 kcal/mol, reaction energy -4.9 ± 0.7 kcal/mol

C/C([C:3](C)(Cl)[CH2:2][CH3:1])=[C:4](\C)P>>C/C(=[C:3](/C)Cl)[CH:4](C)P.[CH2:1]=[CH2:2]
broken C1-H5, C2-C3; formed C4-H5
barrier 59.1 ± 0.7 kcal/mol, reaction energy 22.0 ± 0.7 kcal/mol

CCC(C)(Cl)/C(C)=[C:1](/[CH3:2])[PH2:3]>>CCC(C)(Cl)C(C)=[C:1]=[PH:3].[CH4:2]
broken C1-C2, P3-H4; formed C2-H4
barrier 94.1 ± 2.1 kcal/mol, reaction energy 18.4 ± 0.7 kcal/mol

[OH:1][C@H:2]1[O:3][C@H:4]1[OH:5]>>[O:1]=[CH:2][CH:4]=[O:3].[OH2:5]
broken O1-H6, C2-O3, C4-O5; formed O5-H6
barrier 27.3 ± 0.2 kcal/mol, reaction energy -2.0 ± 0.2 kcal/mol

O[C@H]1[O:1][C@H:2]1[OH:3]>>OC([OH:1])[CH:2]=[O:3]
broken O1-C2, O3-H4; formed O1-H4
barrier 35.5 ± 0.2 kcal/mol, reaction energy -15.6 ± 0.2 kcal/mol

CC(N)=C=[CH:2]S.CCN=[C:1]=C=O>>CC(N)=C=[C:2]=[SH+].CC[N-][CH:1]=C=O
broken C2-H3; formed C1-H3
barrier 25.8 ± 2.2 kcal/mol, reaction energy 11.6 ± 2.2 kcal/mol

N/C=[CH:1]\[S+]1[BH2-]C1.O=C(F)C(=S)[NH2:2]>>O=C(F)C([S-])=[NH:2].[NH2+]=C[CH2:1][S+]1[BH2-]C1
broken N2-H3; formed C1-H3
barrier 28.9 ± 0.9 kcal/mol, reaction energy 17.9 ± 0.8 kcal/mol

C1=C([C:3][NH:2][CH3:1])C12CCCN2>>C1=C([C:3]([CH3:1])=[NH:2])C12CCCN2
broken C1-N2; formed C1-C3
barrier 60.8 ± 0.7 kcal/mol, reaction energy -38.3 ± 0.7 kcal/mol

CN[C][C:1]1=[CH:2][C:3]12CCC[NH:4]2>>CNC#[C:1][CH2:2][C:3]1=[N:4]CCC1
broken C1-C3, N4-H5; formed C2-H5
barrier 61.3 ± 0.7 kcal/mol, reaction energy -48.4 ± 0.7 kcal/mol